Partners for CC(=O)NCS: lowest computed barriers found (electronic energies, gas phase; relative to separate molecules; products apart, ions in contact; machine-learned potential)

| partner | products | barrier (eV) | reaction energy (eV) |
|---|---|---|---|
| ammonia | CC(N)(O)NCS | 1.89 ± 0.02 | 0.29 ± 0.02 |
| phosphaethene | C=C(NCS)OPC | 1.27 ± 0.02 | -0.30 ± 0.02 |
| hydrogen cyanide | C/C(=N/CS)OC=N | 2.22 ± 0.02 | 0.45 ± 0.02 |
| vinyl alcohol | CC(O)(CC=O)NCS | 1.10 ± 0.03 | -0.16 ± 0.03 |
| dimethylamine | CN(C)C(C)(O)NCS | 1.74 ± 0.03 | 0.25 ± 0.03 |
| performic acid | CC(=O)NC[SH]=O.O=CO | 0.38 ± 0.03 | -1.73 ± 0.03 |
| hydrogen chloride | CC(O)(Cl)NCS | 0.58 ± 0.02 | 0.33 ± 0.02 |
| hydrogen sulfide | CC(O)(S)NCS | 1.20 ± 0.02 | 0.29 ± 0.02 |
| hydrogen fluoride | CC(O)(F)NCS | 1.16 ± 0.02 | 0.19 ± 0.02 |
| 1-methoxybutadiene | CO[C@H]1C=CC[C@](C)(NCS)O1 | 1.56 ± 0.04 | -0.20 ± 0.04 |
| ethanol | CCOC(C)(O)NCS | 1.68 ± 0.03 | 0.20 ± 0.03 |
| isoprene | CC(=O)NCSCC=C(C)C | 1.92 ± 0.04 | -0.98 ± 0.03 |
| methanol | COC(C)=O.NCS | 1.67 ± 0.02 | 0.00 ± 0.02 |
| cyclopentadiene | CC(=O)N(CS)C1C=CCC1 | 2.38 ± 0.03 | -0.62 ± 0.03 |
| phosphine | CC(O)(P)NCS | 2.04 ± 0.02 | 0.36 ± 0.02 |
| ozone | CC(=O)NC[S+]=O.[O-]O | 0.58 ± 0.03 | -2.20 ± 0.09 |